Loss of propene: 12 computed examples (electronic energies, gas phase; closed-shell steps only; from a machine-learned potential, ±2 kJ/mol)

(barrier; kJ/mol)
C/C=C/N(CC)C(C)C | C=CC.CC/C=N\CC | 254
C=CCCC[SiH3] | C=CC.C=C[SiH3] | 233
CC(C)C(C)(C)C=C=O | C=CC.CC(C)=CC=O | 269
CC(O)CPO | C=CC.OPO | 244
C/C=C(\N)CC(C)C | C=C(N)CC.C=CC | 287
C=NN(C)CCC | C=CC.C=NNC | 349
C/C=C/N(CC)C(C)C | C=CC.CC/C=N/CC | 235
CC(C)N(O)[SiH](C)N | C=CC.C[SiH](N)NO | 304
C=NN(C)CCC | C/N=N/C.C=CC | 228
CSC(=C=O)C(C)C | C=CC.CSC#CO | 289
CC(C)NC(O)O | C=CC.NC(O)O | 329
C=CCC(=O)NO | C=CC.O=C=NO | 347